Computed reactant, transition state and product (gas phase, no zero-point energy; from a machine-learned potential, ±0.7 kcal/mol)

CCCC12CN(CN1)S2 → CCCC1=CN(S)CN1

Start (Å)
C 1.275 1.974 -0.693
C 1.969 0.746 -0.120
C 1.225 -0.569 -0.345
C -0.169 -0.610 0.220
C -0.846 -1.867 0.772
N -1.879 -1.016 1.459
C -2.424 -0.341 0.258
N -1.241 -0.091 -0.611
S -0.552 0.112 1.940
H 1.016 1.827 -1.744
H 0.364 2.206 -0.140
H 1.920 2.848 -0.627
H 2.122 0.884 0.954
H 2.961 0.650 -0.562
H 1.155 -0.783 -1.413
H 1.799 -1.376 0.115
H -1.281 -2.533 0.022
H -0.249 -2.404 1.499
H -2.941 0.574 0.534
H -3.112 -1.033 -0.225
H -1.120 0.898 -0.776

Saddle point (Å), 29.2 kcal/mol above the start
C 1.506 1.522 -1.499
C 1.854 0.328 -0.619
C 0.881 -0.854 -0.752
C -0.366 -0.714 0.050
C -0.680 -1.432 1.215
N -1.912 -0.878 1.784
C -2.381 0.111 0.816
N -1.259 0.261 -0.118
S -1.170 -0.080 3.197
H 1.402 1.218 -2.541
H 0.583 2.011 -1.191
H 2.288 2.277 -1.451
H 1.907 0.632 0.428
H 2.846 -0.030 -0.894
H 0.623 -0.997 -1.804
H 1.370 -1.767 -0.414
H -0.497 -2.493 1.315
H 0.014 -0.833 2.166
H -2.609 1.048 1.324
H -3.257 -0.250 0.273
H -1.152 1.017 -0.769

Product (Å), -9.7 kcal/mol from the start
C 1.693 1.353 -1.311
C 1.954 -0.053 -0.785
C 0.747 -0.993 -0.885
C -0.367 -0.675 0.051
C -0.767 -1.359 1.133
N -1.864 -0.687 1.774
C -2.340 0.221 0.721
N -1.143 0.504 -0.077
S -1.418 0.066 3.250
H 1.349 1.317 -2.346
H 0.936 1.862 -0.719
H 2.603 1.950 -1.286
H 2.277 -0.007 0.257
H 2.773 -0.501 -1.349
H 0.377 -0.987 -1.915
H 1.067 -2.014 -0.673
H -0.332 -2.235 1.579
H -0.352 0.788 2.844
H -2.779 1.114 1.153
H -3.082 -0.328 0.130
H -1.341 0.764 -1.031

Bond lengths, start to saddle to product (Å; atoms in order): C4–S9 1.90, 3.31, 3.45; C5–H18 1.08, 1.32, 2.78; S9–H18 2.57, 1.74, 1.35